Partners for S=C=S: lowest computed barriers found (electronic energies, gas phase; relative to separate molecules; closed-shell steps only)

| partner | products | barrier (kJ/mol) | reaction energy (kJ/mol) |
|---|---|---|---|
| hydroxylamine | O[NH2+]C(=S)[S-] | 46 ± 2 | 36 ± 2 |
| hydrazine | N[NH2+]C(=S)[S-] | 48 ± 1 | 38 ± 1 |
| nitrone | CN1CSC(=S)O1 | 67 ± 2 | -45 ± 2 |
| cyclopentadiene | S=C1S[C@H]2C=C[C@@H]1C2 | 103 ± 3 | -21 ± 2 |
| 2-methoxybutadiene | COC1=CCSC(=S)C1 | 112 ± 3 | -57 ± 3 |
| hydroxyborane | OBSC=S | 127 ± 1 | -82 ± 1 |
| aniline | N[C@@]12C=C[C@@H](C=C1)C(=S)S2 | 157 ± 3 | 121 ± 3 |
| hydrogen bromide | S=C(S)Br | 164 ± 1 | 48 ± 2 |
| ethanol | CCOC(=S)S | 168 ± 2 | 2 ± 2 |
| hydrogen peroxide | OOC(=S)S | 182 ± 1 | 9 ± 1 |
| hydrogen chloride | S=C(S)Cl | 185 ± 1 | 56 ± 1 |
| hydrogen sulfide | S=C(S)S | 195 ± 1 | 24 ± 1 |
| water | OC(=S)S | 209 ± 1 | 23 ± 1 |
| methylenetrimethylphosphorane | C=P(C)(C)SC(C)=S | 255 ± 2 | -38 ± 2 |
| hydrogen cyanide | S=C1N=CS1 | 257 ± 2 | 101 ± 2 |
| trimethylphosphine | CP(C)(=S)CC=S | 326 ± 2 | -67 ± 2 |